Loss of nitrogen, calculated barrier and reaction energy (gas phase, electronic energies; products apart)

barrier, reaction energy in kcal/mol
CC(C)C/N=N\N>>CC(C)CN.N#N  50.6 ± 2.1  -54.5 ± 0.5
O=C=C=CS/N=N/CO>>N#N.OCOC#CC=S  31.8 ± 2.1  -35.4 ± 0.6
C/N=C\C(=O)C(C)N=N>>C/C=C(O)/C=N\C.N#N  9.9 ± 0.6  -47.9 ± 0.6
C/C=C(/CSN=N)C1(C)CO1>>C[C@H]1SC[C@@H]1[C@@]1(C)CO1.N#N  25.9 ± 0.9  -58.8 ± 0.8